Loss of hydrogen bromide, calculated (gas phase, no zero-point energy; products apart; closed-shell steps only; ±2 kJ/mol)

(barrier, reaction energy; kJ/mol)
BrC1CPC[SiH2]P1 | Br.C1=P[SiH2]CPC1 | 191 | 90
NC[C@H](Br)[C@](O)(Cl)CN | Br.NCC(CN)C(=O)Cl | 226 | 27
CSN1OC1Br | Br.C=[S+]/N=C/[O-] | 208 | -81
CPC(Br)N(C)C | Br.C/P=C/N(C)C | 67 | 73
C=C1NC(C)(Br)C1=C=O | Br.C=C1N=C(C)C1=C=O | 88 | 74
C=NCC1(Br)NN1C | Br.C=NCC1=NN1C | 164 | 116
OC/C(F)=C\CBr | Br.C=C/C(F)=C/O | 167 | 54
CC(C)(C)C(Br)CS | Br.CC(C)(C)CC=S | 243 | 81
O[C@H](CF)[C@]1(Br)N[C@H]1O | Br.N=C(C=O)C(O)CF | 97 | -11
CC(Br)(CN)N(F)CN | Br.C=C(CN)N(F)CN | 146 | 117
C=NCC1(Br)NN1C | Br.C=N/C=C1\NN1C | 198 | 103
C=C(N)/C(Cl)=C(/C)Br | Br.C=C=C(Cl)C(=C)N | 305 | 131